Computed reactions and their energies (electronic energies, gas phase; relative to separate molecules; ±0.8 kcal/mol)

{
 "reactant": "C=C(C)CPC.C=C(O)N(C)C",
 "reactions_kcal_mol": [
  {
   "product": "CPCC(C)(C)CC(=O)N(C)C",
   "reaction_energy": -45.9,
   "type": "addition"
  },
  {
   "product": "C=C(CPC)CC(C)(O)N(C)C",
   "reaction_energy": -17.7,
   "type": "addition"
  }
 ]
}